Easiest reactions found, calculated (electronic energies, gas phase; reactants and products apart; closed-shell steps only; from a machine-learned potential)

C#N.OC1CS1

| product | barrier (kJ/mol) | reaction energy (kJ/mol) |
|---|---|---|
| N=COC1CS1 | 221 ± 2 | -41 ± 2 |

COCC(C)(C)CSN[SiH3]

| product | barrier (kJ/mol) | reaction energy (kJ/mol) |
|---|---|---|
| COCC(C)(C)C=S.N[SiH3] | 265 ± 3 | 47 ± 3 |
| C=C(C)COC.CSN[SiH3] | 366 ± 9 | 104 ± 3 |

C=P.c1csc(C2CS2)c1

| product | barrier (kJ/mol) | reaction energy (kJ/mol) |
|---|---|---|
| C=P[C@]1([C@@H]2CS2)CC=CS1 | 149 ± 3 | -25 ± 3 |
| C=P[C@H]1C=CS[C@@H]1[C@@H]1CS1 | 167 ± 3 | -32 ± 3 |

CC/C=C1/CC(O)CO1

| product | barrier (kJ/mol) | reaction energy (kJ/mol) |
|---|---|---|
| C=C(CCC)OCC=O | 218 ± 2 | 49 ± 2 |
| CCC=C=CC(O)CO | 365 ± 2 | 103 ± 2 |
| CC/C=C(/C)OCC=O | 373 ± 2 | 54 ± 2 |

C1CC(C2CS2)C1.C=P

| product | barrier (kJ/mol) | reaction energy (kJ/mol) |
|---|---|---|
| C=PCC(S)C1CCC1 | 198 ± 9 | -100 ± 3 |
| C1PS1.C=CC1CCC1 | 227 ± 9 | -64 ± 3 |
| PC[C@@H]1C[C@H]([C@H]2CS2)C1 | 272 ± 3 | -113 ± 3 |
| CP[C@H]1S[C@H]1C1CCC1 | 297 ± 3 | -127 ± 3 |

S=C(Br)OCN1CO1

| product | barrier (kJ/mol) | reaction energy (kJ/mol) |
|---|---|---|
| O=CNCOC(=S)Br | 174 ± 9 | -276 ± 2 |
| OC/N=C/OC(=S)Br | 200 ± 9 | -189 ± 2 |
| C=O.N=COC(=S)Br | 257 ± 2 | -112 ± 2 |

CPC(=O)SS.NN1CC1CCl

| product | barrier (kJ/mol) | reaction energy (kJ/mol) |
|---|---|---|
| CP[C@](O)(NN1C[C@H]1CCl)SS | 141 ± 4 | -27 ± 4 |

CNC.OCC1CS1

| product | barrier (kJ/mol) | reaction energy (kJ/mol) |
|---|---|---|
| C[NH+](C)C(CO)C[S-] | 160 ± 2 | -29 ± 2 |